Calculated reaction path (electronic energies, gas phase; ±0.03 eV)

C=CC(Cl)O/C(N)=C\CC → CCC(C/C=C/Cl)C(N)=O ([3,3] sigmatropic shift)

Reactant (Å):
C 1.23 -1.30 -2.44
C 0.71 -0.11 -2.14
C 1.43 0.87 -1.28
Cl 1.62 2.41 -2.15
O 0.69 1.18 -0.11
C 0.70 0.18 0.84
N 1.99 -0.13 1.29
C -0.43 -0.41 1.22
C -1.78 -0.17 0.62
C -2.76 0.44 1.62
H 2.21 -1.58 -2.08
H 0.69 -2.01 -3.05
H -0.28 0.19 -2.48
H 2.42 0.52 -1.03
H 2.48 0.70 1.61
H 1.98 -0.83 2.02
H -0.37 -1.10 2.06
H -2.19 -1.12 0.25
H -1.67 0.49 -0.24
H -2.87 -0.20 2.50
H -2.40 1.41 1.96
H -3.74 0.57 1.18

Transition state (Å), 0.93 eV above it:
C 0.73 -1.16 -1.43
C 0.63 0.07 -2.01
C 1.42 1.11 -1.48
Cl 1.28 2.69 -2.16
O 0.70 1.37 0.19
C 0.75 0.23 0.80
N 2.00 -0.13 1.33
C -0.26 -0.70 0.66
C -1.64 -0.31 0.22
C -2.46 0.28 1.36
H 1.64 -1.45 -0.91
H 0.06 -1.96 -1.72
H -0.21 0.33 -2.63
H 2.41 0.90 -1.12
H 2.50 0.67 1.67
H 1.97 -0.88 2.01
H -0.16 -1.64 1.20
H -2.15 -1.19 -0.19
H -1.56 0.42 -0.59
H -2.54 -0.41 2.19
H -1.99 1.20 1.72
H -3.47 0.53 1.02

Product (Å), at -1.47 eV:
C 0.60 -0.90 -0.95
C 0.65 0.22 -1.93
C 1.80 0.77 -2.32
Cl 1.88 2.06 -3.46
O 0.20 1.76 0.92
C 0.55 0.60 1.04
N 1.66 0.26 1.76
C -0.15 -0.56 0.35
C -1.62 -0.24 0.12
C -2.41 -0.17 1.42
H 1.62 -1.22 -0.71
H 0.10 -1.76 -1.40
H -0.28 0.59 -2.34
H 2.76 0.46 -1.95
H 2.12 0.99 2.28
H 1.84 -0.69 2.02
H -0.08 -1.44 1.00
H -2.04 -1.00 -0.54
H -1.69 0.72 -0.40
H -2.38 -1.13 1.94
H -2.00 0.59 2.08
H -3.46 0.07 1.23

Changing bonds at start, saddle and product (Å; atoms numbered as listed): C3–O5 1.42, 1.83, 3.74; C1–C8 4.12, 2.36, 1.54